Substituent effects on [R]CC(=O)OC with ammonia (addition), calculated (gas phase, electronic energies; relative to separate molecules; lowest routes found; machine-learned potential, ±0.6 kcal/mol)

R = cyanomethyl: COC(=O)CCC#N.N → COC(N)(O)CCC#N

| R | barrier (kcal/mol) | reaction energy (kcal/mol) |
|---|---|---|
| fluoro | 38 | 0 |
| methoxy | 40 | +3 |
| dimethylamino | 43 | +3 |
| allyl | 44 | +6 |
| cyanomethyl | 46 | +5 |
| methylthio | 46 | +3 |